Isomers by computed energy, kcal/mol (electronic energies, gas phase; best shapes found; machine-learned potential, ±0.8 kcal/mol)

isomer,energy
CS(=O)(=O)CC(=S)OCC1CC1,0
CS(=O)(O)=CC(=S)OCC1CC1,37
C=S(=O)(O)CC(=S)OCC1CC1,44